Computed reactions, easiest found (electronic energies, gas phase; products apart; closed-shell steps only; machine-learned potential, ±2 kJ/mol)

{"reactant": "C[C@@H]1CCO[Si@H]1N", "reactions_kj_mol": [{"product": "C[C-]1CCO[SiH]1[NH3+]", "reaction_energy": 262, "barrier": 304, "type": "[1,3] hydrogen shift"}, {"product": "CC(CC=O)[SiH2]N", "reaction_energy": 165, "barrier": 318}, {"product": "CCCCO[SiH]=N", "reaction_energy": 166, "barrier": 331}, {"product": "C=C[C@@H](C)[Si@H](N)O", "reaction_energy": 15, "barrier": 342}, {"product": "C[C-]1CC[OH+][SiH]1N", "reaction_energy": 311, "barrier": 343, "type": "hydrogen shift"}, {"product": "CCC(C)[Si](N)=O", "reaction_energy": 26, "barrier": 350}]}


{"reactant": "CCC[C@@H](C)CC(=O)[C@@H](C)P", "reactions_kj_mol": [{"product": "CC=P.CCCC(C)CC=O", "reaction_energy": 126, "barrier": 288}, {"product": "CCCC(C)C/C(O)=C(/C)P", "reaction_energy": 41, "barrier": 305, "type": "[1,3] hydrogen shift"}]}